Isomers, calculated energies in kJ/mol (gas phase, electronic energies; best shapes found)

C/C=C(/C)CCSOC  0
COSC/C=C/C(C)C  4 ± 3
C=CC(C)CCSOC  15 ± 3
COSCC[C@@H]1C[C@H]1C  34 ± 3

C=C(O)CB([O-])O  0
C=C([O-])CB(O)O  7 ± 2
C=C1C[B-](O)(O)O1  32 ± 2
C=C(O)C=[B-](O)O  99 ± 2
[CH-]=C(O)CB(O)O  212 ± 2

C=C/C=C(\[O-])CC(C)(C)C  0
C=C[CH-]/C(O)=C/C(C)(C)C  123 ± 2
C=C[CH-]C(=C)OC(C)(C)C  165 ± 2
C=[C-]/C=C(\O)CC(C)(C)C  175 ± 2
CC(C)(C)CC1=C[CH-]CO1  187 ± 9
[CH-]=C(CC(C)(C)C)OC=C  244 ± 2
C=C/C=C(/C[C-](C)C)OC  296 ± 9

CC/C=C(\[O-])CC(C)(C)C  0
CC/[C-]=C(\O)CC(C)(C)C  173 ± 2
[CH2-]/C(=C/CC)OC(C)(C)C  185 ± 2
[CH-]=C(CC(C)(C)C)OCC  222 ± 2
CC/C=C(/C[C-](C)C)OC  274 ± 9

C=C1N[SiH2]CC(N)N1  0
C=C=NC(N)C[SiH2]N  77 ± 2
C[C]/N=C(\N)C[SiH2]N  159 ± 2

CCN1CCCC1(F)F  0
CC1CCN(C(F)F)C1  21 ± 3
C=CCN(CC)C(F)F  99 ± 3
C=[C-]C[NH+](CC)C(F)F  429 ± 3